Addition, calculated barrier and reaction energy (gas phase, electronic energies; relative to separate molecules; closed-shell steps only; from a machine-learned potential)

barrier, reaction energy in kcal/mol
CBC.N#C/C=C/B(O)O | CBCC(C=C=N)B(O)O | 71 ± 1 | +10 ± 1
N#C/C=C/c1ccc(F)cc1.S | N#C/C=C/C1(S)C=CC(F)=CC1 | 58 ± 2 | +18 ± 1
CC(C)/C=C/C#N.c1ccncc1 | CC(C)C(C=C=N)c1ccccn1 | 69 ± 1 | +1 ± 1
CS(=O)/C=C\C#N.F | CS(=O)CC(F)C#N | 57 ± 1 | -10 ± 1
CC/C=C/C#N.O=[O+][O-] | CC/C=C(/C#N)OOO | 33 ± 2 | -41 ± 1
C=COC.N#C/C=C\S | COCCC(C#N)C=S | 33 ± 1 | -16 ± 1
Cl.N#C/C=C\[N+](=O)[O-] | N=C=CC(Cl)[N+](=O)[O-] | 47 ± 1 | +5 ± 1
C=CC=C.N#C/C=C/O | C=C[C@@H](C)[C@@H](C#N)C=O | 28 ± 1 | -25 ± 1
C#COC(=N)Cl.C=CC/N=C/P | C=C/C=N\C(P)/C=C/OC(=N)Cl | 32 ± 1 | -56 ± 1
Cl.N#C/C=C/C1CCC1 | ClN=C=CCC1CCC1 | 62 ± 2 | +36 ± 1
N#C/C=C\CF.NO | N=C(/C=C\CF)NO | 54 ± 1 | -13 ± 1
N#C/C=C\C(F)(F)F.S | N=C(S)/C=C\C(F)(F)F | 50 ± 1 | -6 ± 1
Clc1cccnc1.O=c1[nH][nH]nc1Cl | Clc1n[nH]nc1O[C@@H]1N=CC=C[C@H]1Cl | 45 ± 1 | +6 ± 1
C=CC#N.COO | C=CC(=N)OOC | 49 ± 1 | -12 ± 1
BO.C=C/C=C/C#N | C/C=C\C(BO)C#N | 31 ± 1 | -30 ± 1